Lowest calculated barriers found (gas phase, no zero-point energy; products apart)

Reactions of C=C=CCCO
  C=CC=C.C=O   Ea = 187 ± 1 kJ/mol, ΔE 26 ± 1 kJ/mol
  CC1=CCCO1   Ea = 238 ± 1 kJ/mol, ΔE -116 ± 1 kJ/mol
  C=C1CCCO1   Ea = 271 ± 1 kJ/mol, ΔE -109 ± 1 kJ/mol
  C=C(O)C1CC1   Ea = 280 ± 8 kJ/mol, ΔE -51 ± 1 kJ/mol
  C=C=CC=C.O   Ea = 293 ± 1 kJ/mol, ΔE 38 ± 1 kJ/mol
  C=CC1CCO1   Ea = 302 ± 1 kJ/mol, ΔE -5 ± 1 kJ/mol
  C1=CCOCC1   Ea = 351 ± 1 kJ/mol, ΔE -93 ± 1 kJ/mol
  C=C=CC.C=O   Ea = 389 ± 1 kJ/mol, ΔE 80 ± 1 kJ/mol

---

Reactions of COCC=C=CC1CCC1
  C=C/C=C/C1CCC1.C=O   Ea = 195 ± 2 kJ/mol, ΔE -22 ± 2 kJ/mol
  C=C/C=C\C1CCC1.C=O   Ea = 197 ± 2 kJ/mol, ΔE -17 ± 2 kJ/mol
  CCC/C=C/C#CCOC   Ea = 289 ± 2 kJ/mol, ΔE -26 ± 2 kJ/mol
  C=C=C=CC1CCC1.CO   Ea = 301 ± 2 kJ/mol, ΔE 96 ± 2 kJ/mol
  C1=CCC1.C=C=CCOC   Ea = 446 ± 2 kJ/mol, ΔE 127 ± 2 kJ/mol